Calculated relative energies of isomers, kJ/mol (gas phase, no zero-point energy; best shapes found; ±3 kJ/mol)

| isomer | energy |
|---|---|
| NC1C=CC(=O)C(=O)OC1 | 0 |
| NC1C=C=C(O)C(=O)OC1 | 132 |
| NC(C=O)/C=C/C(O)=C=O | 140 |
| O=C1NC(CO)C=C=C1O | 142 |
| N[C@@H]1CO[C@]2(O)C(=C=O)[C@H]12 | 154 |
| N[C@@H]1[C@H]2C=C(O)C(=O)O[C@H]12 | 188 |

---

| isomer | energy |
|---|---|
| O=C(F)/C(=N\CS)C(=O)Cl | 0 |
| O=C=C1CN(S)OC1(F)Cl | 245 |
| O=C(Cl)C1=C(F)ON1CS | 253 |
| O=C=C1N(CS)OC1(F)Cl | 310 |
| O=CC1=[N+](C[S-])OC1(F)Cl | 426 |

---

| isomer | energy |
|---|---|
| CC(C)C(C)(Cl)C(=O)F | 0 |
| C/C=C(\C)C(F)(Cl)OC | 115 |
| CO/C(F)=C(/C)C(C)Cl | 128 |

---

| isomer | energy |
|---|---|
| C=CCC(=C=CC)/N=N/F | 0 |
| CC1=C=C(/N=N/F)CCC1 | 9 |
| CC1=CCCC2=C1N2NF | 189 |

---

| isomer | energy |
|---|---|
| C=C1CC(C)(O)C(=O)C1=S | 0 |
| C=C1OC(C)(C)C(=S)C1=O | 20 |
| C=C(C)C(=S)C(=O)C(C)=O | 30 |
| C=C(C)C(=S)C(=O)C(=C)O | 45 |
| C=C1COC(C)C(=O)C1=S | 54 |
| CC1=C2SC(C)(OC1)C2=O | 219 |

---

| isomer | energy |
|---|---|
| CON/C(C)=C(/O)C#N | 0 |
| CON/C(C)=N/C#CO | 168 |
| CONC(C)=[N+]=C=C[O-] | 172 |